Loss of acetic acid, calculated barrier and reaction energy (electronic energies, gas phase; products apart; closed-shell steps only; ±0.5 kcal/mol)

barrier, reaction energy in kcal/mol
CC(=O)O[C@H]1CC[C@H](S)CC1 → CC(=O)O.SC1CC=CCC1: 55, 17
CC(=O)OC1CCCCC1 → C1=CCCCC1.CC(=O)O: 53, 17
CC(=O)C[C@H]1CC[C@H](OC(C)=O)CC1 → CC(=O)CC1CC=CCC1.CC(=O)O: 55, 17
C=C(O)O/C(=C\N)CS → CC(=O)O.NC=C=CS: 49, 4
CC(=O)O[C@H]1CC[C@@H]([C@@H]2CO2)CC1 → C1=CC[C@@H]([C@@H]2CO2)CC1.CC(=O)O: 56, 17
CC(=O)O[C@H]1CC[C@@H](O)CC1 → CC(=O)O.OC1CC=CCC1: 53, 17